Easiest reactions found, calculated (electronic energies, gas phase; reactants and products apart; closed-shell steps only)

**CC1(O)C=NN=C1CO**
- CC1N=NC(CO)=C1O: barrier 43.0 ± 0.6 kcal/mol, ΔE -3.4 ± 0.6 kcal/mol  ([1,5] shift of a group)
- C[C@@]1(O)C=NN[C@@]12CO2: barrier 47.1 ± 0.6 kcal/mol, ΔE 9.0 ± 0.7 kcal/mol
- CC1=C(CO)N=NC1O: barrier 49.6 ± 0.6 kcal/mol, ΔE 2.8 ± 0.6 kcal/mol  ([1,5] shift of a group)
- C/C(O)=C/N=N/[C]CO: barrier 58.8 ± 0.7 kcal/mol, ΔE 38.5 ± 0.6 kcal/mol  (ring opening)
- C#[N+][N-]/C(CO)=C(/C)O: barrier 63.8 ± 0.7 kcal/mol, ΔE 36.5 ± 0.7 kcal/mol  (ring opening)
- C[C@@]12O[C@@H]1NN=C2CO: barrier 71.2 ± 0.7 kcal/mol, ΔE 9.0 ± 0.6 kcal/mol
- CC1(O)C=NN/C1=C/O: barrier 73.4 ± 0.6 kcal/mol, ΔE 0.1 ± 0.7 kcal/mol  ([1,3] hydrogen shift)
- CC1(O)[C]NN=C1CO: barrier 74.5 ± 0.6 kcal/mol, ΔE 27.0 ± 0.6 kcal/mol  ([1,2] hydrogen shift)
- OC[C@@H]1N=N[C@H]2C[C@@]12O: barrier 75.3 ± 0.6 kcal/mol, ΔE 16.5 ± 0.6 kcal/mol
- CC1(O)CN=N/C1=C/O: barrier 82.1 ± 0.6 kcal/mol, ΔE -2.6 ± 0.6 kcal/mol  ([1,5] hydrogen shift)
- C=O.CC1(O)C=NN=C1: barrier 100.6 ± 0.7 kcal/mol, ΔE 24.1 ± 0.6 kcal/mol  (loss of formaldehyde)
**CC1(C=O)CNN1**
- C/C(=C/[O-])C[NH+]=N: barrier 35.3 ± 2.1 kcal/mol, ΔE 19.6 ± 0.5 kcal/mol  (ring opening)
- C=NN/C(C)=C\O: barrier 40.2 ± 0.5 kcal/mol, ΔE -8.2 ± 0.5 kcal/mol
- C=[NH+]N/C(C)=C\[O-]: barrier 47.0 ± 2.1 kcal/mol, ΔE 30.6 ± 0.5 kcal/mol  (ring opening)
- C[C@@]12CN(N1)[C@H]2O: barrier 91.9 ± 0.5 kcal/mol, ΔE 28.1 ± 0.5 kcal/mol
**C/N=C1\OON1C.CC1=C(Br)CO1**
- C=N[C@@]1([C@@]2(C)OC[C@@H]2Br)OON1C: barrier 42.8 ± 1.0 kcal/mol, ΔE -17.2 ± 0.9 kcal/mol  (addition)
**C=NC(=S)C#N.OCN=C=S**
- C/N=C(/C#N)SC(O)N=C=S: barrier 29.1 ± 0.8 kcal/mol, ΔE -21.3 ± 0.8 kcal/mol  (addition)
- N#CC1=NCC(=S)N(CO)S1: barrier 30.1 ± 0.8 kcal/mol, ΔE -23.7 ± 0.8 kcal/mol  ([4+2] cycloaddition)
- C=NC1=C=N/C(=N\CO)SS1: barrier 33.5 ± 0.8 kcal/mol, ΔE 16.8 ± 0.8 kcal/mol  ([4+2] cycloaddition)
**C=CC(=O)C(=C)C(C)Cl**
- C=C=C(O)C(=C)C(C)Cl: barrier 73.4 ± 0.6 kcal/mol, ΔE 24.0 ± 0.6 kcal/mol  ([1,3] hydrogen shift)
- C#C.CC(=C=O)C(C)Cl: barrier 78.5 ± 0.6 kcal/mol, ΔE 43.8 ± 0.6 kcal/mol  (loss of acetylene)
- C#CC(C)Cl.CC=C=O: barrier 78.9 ± 0.6 kcal/mol, ΔE 44.6 ± 0.6 kcal/mol
**C=CC1=CNCN=CO1**
- C=C[C@@]1(C=N)O[C@@H]1N=C: barrier 42.1 ± 0.7 kcal/mol, ΔE 23.3 ± 0.6 kcal/mol  ([3,3] sigmatropic shift)
- C=CC1[CH-][NH+]=CN=CO1: barrier 53.7 ± 0.6 kcal/mol, ΔE 25.9 ± 0.7 kcal/mol  (hydrogen shift)
- C=C[C@@]12C=NCN[C@@H]1O2: barrier 62.6 ± 0.7 kcal/mol, ΔE 9.7 ± 0.7 kcal/mol
- C=CC12CN1CN=CO2: barrier 73.6 ± 0.7 kcal/mol, ΔE 11.8 ± 0.6 kcal/mol
- C=CC1(C=N)CN=CO1: barrier 74.1 ± 2.1 kcal/mol, ΔE -6.7 ± 0.6 kcal/mol  ([1,3] shift of a group)
- C/C=C1/OC=N[C@@H]2N[C@H]12: barrier 83.7 ± 0.6 kcal/mol, ΔE 3.5 ± 0.7 kcal/mol